Calculated relative energies of isomers, kcal/mol (gas phase, electronic energies; best shapes found; machine-learned potential, ±0.5 kcal/mol)

C=NC(=C)C(=S)Cl < S=C(Cl)C1=NCC1 < S/C(Cl)=C1\CC=N1 < [S-]/C(Cl)=C1\CC=[NH+]1
0, 1, 9, 20